Calculated reaction path (gas phase, electronic energies; ±3 kJ/mol)

CCC1(CC)NC(O)(OC)O1 → CCC(O)(CC)NC(=O)OC

Start (Å)
C -2.00 0.72 -1.93
C -0.95 -0.28 -1.47
C -0.52 -0.09 -0.02
C -1.64 -0.29 0.98
C -1.18 -0.24 2.43
N 0.30 1.12 0.22
C 1.44 0.24 0.29
O 2.24 0.32 1.40
O 2.24 0.37 -0.82
C 3.30 -0.58 -0.89
O 0.63 -0.93 0.28
H -1.66 1.75 -1.78
H -2.20 0.60 -2.99
H -2.94 0.60 -1.40
H -0.05 -0.21 -2.08
H -1.33 -1.30 -1.57
H -2.38 0.49 0.80
H -2.12 -1.25 0.76
H -2.03 -0.37 3.10
H -0.47 -1.03 2.63
H -0.72 0.72 2.65
H 0.36 1.75 -0.56
H 1.66 0.21 2.16
H 3.71 -0.50 -1.89
H 2.91 -1.59 -0.73
H 4.06 -0.36 -0.15

Saddle point (Å), 124 kJ/mol above the start
C -2.15 0.59 -1.88
C -1.19 -0.51 -1.44
C -0.59 -0.35 -0.04
C -1.67 -0.25 1.04
C -1.11 -0.18 2.45
N 0.30 0.87 -0.05
C 1.54 0.28 0.09
O 2.03 -0.11 1.24
O 2.39 0.56 -0.85
C 3.75 0.11 -0.66
O 0.34 -1.34 0.20
H -1.70 1.58 -1.81
H -2.44 0.44 -2.92
H -3.06 0.60 -1.29
H -0.35 -0.60 -2.13
H -1.70 -1.48 -1.44
H -2.29 0.63 0.84
H -2.31 -1.13 0.93
H -1.92 -0.07 3.17
H -0.57 -1.09 2.70
H -0.45 0.68 2.56
H 0.26 1.40 -0.90
H 1.33 -0.79 1.47
H 4.26 0.38 -1.58
H 3.76 -0.96 -0.50
H 4.19 0.62 0.19

Product (Å), -117 kJ/mol from the start
C -2.26 0.29 -1.93
C -1.48 -0.92 -1.43
C -0.63 -0.71 -0.18
C -1.48 -0.21 0.99
C -0.75 -0.08 2.32
N 0.42 0.27 -0.52
C 1.65 0.25 0.03
O 2.02 -0.46 0.95
O 2.46 1.14 -0.58
C 3.79 1.19 -0.05
O -0.07 -1.96 0.09
H -1.63 1.15 -2.13
H -2.78 0.05 -2.86
H -3.02 0.60 -1.21
H -0.81 -1.28 -2.21
H -2.16 -1.74 -1.20
H -1.91 0.75 0.71
H -2.31 -0.92 1.09
H -1.46 0.22 3.09
H -0.31 -1.03 2.62
H 0.04 0.66 2.27
H 0.32 0.81 -1.36
H 0.68 -1.81 0.69
H 4.31 1.91 -0.66
H 4.26 0.21 -0.12
H 3.77 1.51 0.99

Changing bonds at start, saddle and product (Å; atoms numbered as listed): C7-O11 1.43, 2.02, 2.80; O8-H23 0.96, 1.00, 1.92; O11-H23 2.43, 1.70, 0.97